Computed reactions and their energies (electronic energies, gas phase; reactants and products apart; closed-shell steps only; machine-learned potential)

CB1N=C(C)CC1=O
* C=C1CC(=O)B(C)N1, ΔE = -17.8 ± 0.6 kcal/mol
* C=C1CC(=[OH+])[B-](C)=N1, ΔE = 26.8 ± 0.6 kcal/mol
* CB1N=C(C)C=C1O, ΔE = 8.4 ± 0.6 kcal/mol
* C=C([O-])B(C)[N+]#CC, ΔE = 59.7 ± 2.1 kcal/mol
* CB1NC(C)=CC1=O, ΔE = -17.4 ± 0.6 kcal/mol
* C=C=NB(C)C(C)=O, ΔE = 10.8 ± 0.6 kcal/mol

NN=C=C=CCC#CCO
* NN=C=CC1CC1=C=CO, ΔE = 3.4 ± 0.7 kcal/mol
* N=N[C]/C=C\CC#CCO, ΔE = -3.7 ± 0.7 kcal/mol
* N=NC#CCCC#CCO, ΔE = 1.4 ± 0.7 kcal/mol
* NN=C=C=CC/C=C1\CO1, ΔE = 5.6 ± 0.7 kcal/mol

CCCC(O)OC#N
* CCCC=O.N=C=O, ΔE = -10.4 ± 0.6 kcal/mol
* CC/C=C\O.N=C=O, ΔE = -1.9 ± 0.6 kcal/mol
* CCCC=O.N#CO, ΔE = 14.2 ± 0.6 kcal/mol

NC(F)(F)C1(F)COC(=O)O1
* O=C1NC(F)(F)C(O)(F)CO1, ΔE = 0.4 ± 0.8 kcal/mol
* F.N=C(F)C1(F)COC(=O)O1, ΔE = 18.2 ± 0.8 kcal/mol
* O=C1NC(F)(F)C(F)(CO)O1, ΔE = 1.7 ± 0.8 kcal/mol
* F.NC(F)(F)c1coc(=O)o1, ΔE = 19.8 ± 0.8 kcal/mol
* NC1(F)OC(=O)OCC1(F)F, ΔE = 9.7 ± 0.8 kcal/mol
* O[C@@]12NC(F)(F)[C@@](F)(CO1)O2, ΔE = 24.1 ± 0.8 kcal/mol

CC(=O)OCCN
* CC1(O)NCCO1, ΔE = 8.0 ± 0.5 kcal/mol
* CC(=O)NCCO, ΔE = -3.2 ± 0.5 kcal/mol
* C=CN.CC(=O)O, ΔE = 10.6 ± 0.5 kcal/mol
* CC(=O)O[CH-]C[NH3+], ΔE = 57.7 ± 0.5 kcal/mol
* C=COC(C)=O.N, ΔE = 15.3 ± 0.5 kcal/mol
* C=C(O)OCCN, ΔE = 26.0 ± 0.5 kcal/mol
* C=C=O.NCCO, ΔE = 39.0 ± 0.5 kcal/mol
* C.O=C1NCCO1, ΔE = -0.4 ± 0.5 kcal/mol
* C1CO1.CC(N)=O, ΔE = 31.8 ± 0.5 kcal/mol
* C[C]O.NCC=O, ΔE = 81.2 ± 0.5 kcal/mol
* C=N.COC(C)=O, ΔE = 23.9 ± 0.5 kcal/mol

CC[C@@](Cl)(C=O)O[C@H](C)O
* CC[C@]1(Cl)O[C@H](C)O[C@@H]1O, ΔE = -8.0 ± 0.7 kcal/mol
* C/C=C(/C=O)OC(C)O.Cl, ΔE = 16.4 ± 0.7 kcal/mol
* CC=O.CCC(O)(Cl)C=O, ΔE = 11.5 ± 0.7 kcal/mol
* CC(=O)O.CC/C(Cl)=C\O, ΔE = 0.7 ± 0.7 kcal/mol
* CC(=O)O.CC/C(Cl)=C/O, ΔE = -3.8 ± 0.7 kcal/mol

CCSCC(C)(C#N)CN
* CCSCC1(C)[C]NNC1, ΔE = 57.2 ± 0.7 kcal/mol
* CCSCC1(C)CNC1=N, ΔE = 14.4 ± 0.7 kcal/mol
* CC.C[C@@]1(C#N)CS[C@H]1N, ΔE = 15.7 ± 0.7 kcal/mol
* C=N.CCSCC(C)C#N, ΔE = 24.2 ± 0.7 kcal/mol
* CCSCC(N)(C#N)CC, ΔE = -0.4 ± 0.7 kcal/mol

C=C1[C@@H]2ON=C[C@@]1(Cl)O2
* C=C(C=O)/C(Cl)=C\N=O, ΔE = -4.3 ± 2.1 kcal/mol
* O=N[C@@H]1CC2=CO[C@@]21Cl, ΔE = 53.3 ± 0.6 kcal/mol
* C=C1[C@@H]2ON[C][C@@]1(Cl)O2, ΔE = 32.5 ± 0.6 kcal/mol

C/N=C(/F)N=N.C[Si@@H]1O[C@@H]1F
* C/N=C(/F)N(N)[Si@@]1(C)O[C@@H]1F, ΔE = -49.0 ± 0.8 kcal/mol
* CN/C(F)=N/N[Si@@]1(C)O[C@@H]1F, ΔE = -58.5 ± 0.8 kcal/mol

OC1(Cl)ONCS1
* Cl.O=C1ONCS1, ΔE = -8.4 ± 0.5 kcal/mol
* O=C(Cl)SCNO, ΔE = -7.0 ± 0.5 kcal/mol
* O=C(Cl)ONCS, ΔE = -7.0 ± 0.5 kcal/mol

C=CC(O)(Cl)C(=O)CCl
* C=CC(=O)C(=O)CCl.Cl, ΔE = 9.5 ± 0.6 kcal/mol
* C=CC(O)(Cl)/C(O)=C\Cl, ΔE = 14.4 ± 0.6 kcal/mol
* C/C=C(\O)Cl.O=C=CCl, ΔE = 33.0 ± 0.6 kcal/mol

C=C1[C@@H]2CON[C@]12N
* C=C1CCONC1=N, ΔE = -32.8 ± 0.6 kcal/mol